Ring closure (ring of 5), calculated (electronic energies, gas phase; closed-shell steps only; from a machine-learned potential)

barrier, reaction energy in kcal/mol
CNC[Si]1(OC#CF)CS1 → C[NH+]1C[Si]2(CS2)O/C1=[C-]/F: 19.8 ± 0.7, 6.9 ± 0.7
C=C=C1CSNN=C1C(C)N → C=C1[NH2+]C(C)C2=C1CSN[N-]2: 23.1 ± 0.8, 7.8 ± 0.8
CC(P)C(=S)CSN1CN1 → CC(P)C1([S-])CSN2C[NH+]21: 23.2 ± 0.7, 16.8 ± 0.7
C/C=N/C(N)=C\N → CC1N=C(N)[CH-][NH2+]1: 28.3 ± 0.5, 22.9 ± 0.5
C=CN(C#CCC)C(C)(C)Br → CCC1=[C-][N+](C(C)(C)Br)=CC1: 42.3 ± 0.8, 10.8 ± 0.8
CC(=O)O/C=C(\[O-])CC=O → CC(=O)OC1O[CH-]CC1=O: 57.2 ± 0.6, 40.5 ± 0.5
C/C=C(\O)C(=O)C#N → CC1[N+]#CC([O-])=C1O: 67.3 ± 2.1, 63.6 ± 2.1